Lowest calculated barriers found (electronic energies, gas phase; products apart; closed-shell steps only; machine-learned potential, ±0.02 eV)

C=C(NC)C(=O)Cl

| product | reaction energy (eV) | barrier (eV) |
|---|---|---|
| CNC(=C=O)CCl | 0.98 | 2.39 |
| C=C1C(=O)N1C.Cl | 2.17 | 2.60 |
| C/N=C1\CC1(O)Cl | 1.82 | 2.71 |
| C/N=C(/C)C(=O)Cl | 0.10 | 2.92 |
| C=C1N(C)C1(O)Cl | 1.90 | 2.97 |